Calculated reactions, lowest barriers found (electronic energies, gas phase; relative to the pair in contact; products in contact; ±0.7 kcal/mol)

# C=[O+]C.CSC(=O)CO

| product | reaction energy (kcal/mol) | barrier (kcal/mol) | kind |
|---|---|---|---|
| C=O.CO/C(CO)=[S+]\C | -8.9 | 10.3 | substitution at carbon |

* * *

# C=CCC(=O)SC.O=N[O-]

| product | reaction energy (kcal/mol) | barrier (kcal/mol) | kind |
|---|---|---|---|
| C=C/C=C(\[O-])SC.O=NO | 6.5 | 10.4 | hydrogen transfer between molecules |
| C=CCC(=O)[O-].CSN=O | -14.8 | 22.6 |  |
| C=CCC(=O)[S-].CON=O | 2.6 | 60.1 | substitution at carbon |